Loss of ketene, calculated (electronic energies, gas phase; closed-shell steps only)

(barrier; kJ/mol)
- C=C(O)NC(C)=O → C=C=O.CC(=N)O: 118 ± 2
- CC(=O)O[C@H]1CC[C@H](S)CC1 → C=C=O.O[C@H]1CC[C@H](S)CC1: 321 ± 3
- CC(=O)C1CCCCC1 → C1CCCCC1.C=C=O: 383 ± 2
- CC(=O)O[C@H]1CC[C@@H](C#N)CC1 → C=C=O.N#C[C@H]1CC[C@@H](O)CC1: 348 ± 4
- CC(=O)C[C@H]1CC[C@H](OC(C)=O)CC1 → C=C=O.CC(=O)O[C@H]1CC[C@H](C)CC1: 416 ± 2
- C#COCCC(C)NC → C=C=O.C=CC(C)NC: 131 ± 3